Isomers, calculated energies in kcal/mol (electronic energies, gas phase; best shapes found; ±0.6 kcal/mol)

| isomer | energy |
|---|---|
| N[C@@H]1CCC[C@H](Cl)C1 | 0.0 |
| NC[C@@H]1CC[C@H](Cl)C1 | 7.5 |
| CCC(Cl)C/C=C\N | 16.8 |